Calculated reaction path (gas phase, electronic energies; machine-learned potential, ±0.8 kcal/mol)

C=C=C(O)C(C)(S)N1C=NC1 → C=C=C(O)C(C)(S)/N=C/N=C (ring opening)

Reactant (Å):
C 0.147 2.681 -2.375
C 0.346 1.669 -1.568
C 0.588 0.653 -0.781
O 1.651 -0.209 -0.963
C -0.220 0.247 0.431
C 0.641 0.362 1.694
S -1.639 1.348 0.695
N -0.731 -1.100 0.191
C -1.479 -1.819 1.130
N -0.889 -2.969 1.101
C 0.101 -2.347 0.193
H -0.467 2.581 -3.261
H 0.578 3.652 -2.172
H 2.126 0.062 -1.752
H 1.530 -0.256 1.596
H 0.073 0.033 2.564
H 0.955 1.393 1.843
H -2.216 1.104 -0.487
H -2.357 -1.489 1.670
H 1.078 -2.225 0.650
H 0.175 -2.814 -0.785

Transition state (Å), 25.4 kcal/mol above it:
C -0.096 2.546 -2.495
C 0.289 1.732 -1.544
C 0.680 0.882 -0.630
O 1.912 0.261 -0.649
C -0.156 0.381 0.528
C 0.662 0.395 1.820
S -1.605 1.443 0.837
N -0.604 -0.960 0.144
C -1.295 -1.732 0.999
N -1.146 -3.002 0.665
C -0.009 -2.872 -0.062
H -0.604 2.171 -3.375
H 0.067 3.615 -2.430
H 2.381 0.554 -1.434
H 1.516 -0.268 1.716
H 0.044 0.052 2.650
H 1.023 1.399 2.040
H -2.151 1.284 -0.374
H -1.919 -1.361 1.803
H 0.917 -2.576 0.417
H 0.087 -3.384 -1.016

Product (Å), at -9.5 kcal/mol:
C -0.497 2.900 -2.166
C 0.072 1.982 -1.424
C 0.690 1.084 -0.697
O 1.952 0.625 -0.983
C 0.120 0.404 0.536
C 1.112 0.521 1.697
S -1.390 1.256 1.118
N 0.013 -1.012 0.211
C -1.102 -1.609 0.241
N -1.214 -2.957 -0.138
C -0.395 -3.773 0.389
H -1.118 2.635 -3.014
H -0.375 3.953 -1.946
H 2.244 1.049 -1.794
H 2.031 0.010 1.427
H 0.689 0.052 2.583
H 1.323 1.568 1.908
H -2.034 1.282 -0.055
H -2.045 -1.136 0.503
H 0.339 -3.461 1.133
H -0.424 -4.813 0.086

Changing bonds at start, saddle and product (Å; atoms numbered as listed): N8–C11 1.50, 2.01, 2.80